Calculated reactions (gas phase, electronic energies; reactants and products apart)

C1C[C@]2([PH2:3])O[C@H]12.C=C1N[C:1](=[S:2])O1 → C=C1N[C@:1]([SH:2])([PH:3][C@]23CC[C@H]2O3)O1 (addition): broken P3–H4; formed C1–P3, S2–H4; Ea = 51.7 ± 0.8 kcal/mol, reaction energy -8.8 ± 0.8 kcal/mol

C1C[C@]2([PH2:3])O[C@H]12.C=C1O[C:2](=S)[NH:1]1 → C=C(O[C:2](=S)[PH:3][C@]12CC[C@H]1O2)[NH2:1] (two become one): broken N1–C2, P3–H4; formed N1–H4, C2–P3; Ea = 61.9 ± 0.9 kcal/mol, reaction energy -19.3 ± 0.9 kcal/mol

C[C:1]1([F:2])N[NH:3]CC1(F)F → C[C:1]1=[NH+][N-:3]CC1(F)F.[FH:2] (loss of hydrogen fluoride): broken C1–F2, N3–H4; formed F2–H4; Ea = 38.2 ± 0.7 kcal/mol, reaction energy 25.9 ± 0.6 kcal/mol

C[C:1]1([F:2])C(F)(F)CN[NH:3]1 → C[C:1]1=[N:3]NCC1(F)F.[FH:2] (loss of hydrogen fluoride): broken C1–F2, N3–H4; formed F2–H4; Ea = 47.0 ± 0.6 kcal/mol, reaction energy 3.7 ± 0.6 kcal/mol

CC1(F)NN[CH2:1][C:2]1(F)[F:3] → CC1(F)NN[CH:1]=[C:2]1F.[FH:3] (loss of hydrogen fluoride): broken C1–H4, C2–F3; formed F3–H4; Ea = 77.6 ± 0.6 kcal/mol, reaction energy 20.6 ± 0.7 kcal/mol

FC1(F)CN[NH:3][C:2]1(F)[CH3:1] → FC(F)(CN[NH2:3])[C:2](F)=[CH2:1] (rearrangement): broken C1–H4, C2–N3; formed N3–H4; Ea = 78.2 ± 0.6 kcal/mol, reaction energy 23.0 ± 0.6 kcal/mol

CC(N)CN[SH:1].C[C:2](C(O)O)=[O:3] → C[C@H](N)CN[S:1][C@@:2](C)(C(O)O)[OH:3] (addition): broken S1–H4; formed S1–C2, H4–O3; Ea = 31.5 ± 0.8 kcal/mol, reaction energy -15.0 ± 0.8 kcal/mol

CNC(C)[C:1]#C[CH2:2][Br:3] → CNC(C)[C:1](=C=[CH2:2])[Br:3] ([1,3] shift of a group): broken C2–Br3; formed C1–Br3; Ea = 52.0 ± 2.1 kcal/mol, reaction energy 0.3 ± 0.6 kcal/mol

CN[CH:1](C)C#C[CH2:2][Br:3] → CN[C:1](C)=C=C=[CH2:2].[BrH:3] (loss of hydrogen bromide): broken C1–H4, C2–Br3; formed Br3–H4; Ea = 53.7 ± 0.6 kcal/mol, reaction energy 17.8 ± 0.6 kcal/mol

C[NH:1][CH:2](C)[C:3]#CCBr → BrCC#[CH:3].C/[N:1]=[CH:2]\C (fragmentation): broken N1–H4, C2–C3; formed C3–H4; Ea = 62.5 ± 0.6 kcal/mol, reaction energy 22.9 ± 0.6 kcal/mol

C[NH:1][CH:2](C#CCBr)[CH3:3] → C/[N:1]=[CH:2]/C#CCBr.[CH4:3] (loss of methane): broken N1–H4, C2–C3; formed C3–H4; Ea = 108.5 ± 0.6 kcal/mol, reaction energy 15.1 ± 0.6 kcal/mol

CO[C:1](C)([NH2:2])[O:3]CN → CO[C:1](C)=[NH:2].NC[OH:3] (fragmentation): broken C1–O3, N2–H4; formed O3–H4; Ea = 45.6 ± 0.6 kcal/mol, reaction energy 7.3 ± 0.6 kcal/mol

C[O:1][C:2](C)(OCN)[NH2:3] → C[C:2](OCN)=[NH:3].C[OH:1] (loss of methanol): broken O1–C2, N3–H4; formed O1–H4; Ea = 48.3 ± 0.6 kcal/mol, reaction energy 6.6 ± 0.6 kcal/mol

CO[C:1](N)([CH3:2])[O:3]CN → CO[C:1](N)=[CH2:2].NC[OH:3] (fragmentation): broken C1–O3, C2–H4; formed O3–H4; Ea = 50.9 ± 0.6 kcal/mol, reaction energy 19.7 ± 0.6 kcal/mol

CO[C:1](C)([NH2:2])[O:3][CH2:4]N → CO[C:1](C)=[O:3].N[CH2:4][NH2:2] (fragmentation): broken C1–N2, O3–C4; formed N2–C4; Ea = 54.1 ± 0.6 kcal/mol, reaction energy -4.7 ± 0.6 kcal/mol

C[C:3](N)([O:2][CH3:1])[O:4]CN → C[C:3](N)=[O:2].NC[O:4][CH3:1] (fragmentation): broken C1–O2, C3–O4; formed C1–O4; Ea = 76.7 ± 0.6 kcal/mol, reaction energy -4.2 ± 0.6 kcal/mol

CO[C:1](OCN)([CH3:2])[NH2:3] → CO[C:1](OCN)=[NH:3].[CH4:2] (loss of methane): broken C1–C2, N3–H4; formed C2–H4; Ea = 87.4 ± 0.6 kcal/mol, reaction energy 9.5 ± 0.6 kcal/mol

C/[N:3]=[CH:4]/CN=O.OCO[NH:2]C#[N:1] → C[NH:3][CH:4](CN=O)[N:1]=C=[N:2]OCO (addition): broken N2–H5; formed N1–C4, H5–N3; Ea = 14.1 ± 0.8 kcal/mol, reaction energy -10.0 ± 0.8 kcal/mol

C/N=C/C[N:3]=[O:4].OCO[NH:2]C#[N:1] → C/N=C/C[N:3]([N:1]=C=[N:2]OCO)[OH:4] (addition): broken N2–H5; formed N1–N3, H5–O4; Ea = 32.6 ± 0.9 kcal/mol, reaction energy -0.6 ± 0.8 kcal/mol

O=NC/[CH:4]=N/[CH3:3].OCON[C:2]#[N:1] → O=NC[CH:4](N=[CH2:3])[C:2](NOCO)=[NH:1] (addition): broken C3–H5; formed N1–H5, C2–C4; Ea = 34.0 ± 0.8 kcal/mol, reaction energy -22.6 ± 0.8 kcal/mol